Easiest reactions found, calculated (gas phase, electronic energies; products apart; machine-learned potential, ±0.4 kcal/mol)

Reactant: FCOC[SiH3]
Product: C=O.C[SiH2]F
Barrier: 40.1 kcal/mol
Reaction energy: -43.2 kcal/mol

Reactant: FCOC[SiH3]
Product: C=[O+][CH2-].F[SiH3]
Barrier: 42.7 kcal/mol
Reaction energy: +33.5 kcal/mol

Reactant: FCOC[SiH3]
Product: COC[SiH2]F
Barrier: 52.0 kcal/mol
Reaction energy: -44.0 kcal/mol

Reactant: FCOC[SiH3]
Product: C=[SiH2].OCF
Barrier: 73.6 kcal/mol
Reaction energy: +31.8 kcal/mol

Reactant: FCOC[SiH3]
Product: FCOC=[SiH2].[H][H]
Barrier: 87.9 kcal/mol
Reaction energy: +55.8 kcal/mol